Ring opening: 6 computed examples (gas phase, no zero-point energy; closed-shell steps only; machine-learned potential)

reaction energy, barrier in kJ/mol
CCC1C=CC=C(C)C1 | C=C(C)/C=C\C=C/CC | 86 ± 2 | 301 ± 9
C1=COCN1 | C=[NH+]/C=C\[O-] | 37 ± 2 | 97 ± 2
C=C1PN(C#N)C1=C=S | C=C(C#C[S-])[PH]#[N+]C#N | 103 ± 9 | 174 ± 9
C=C(O)C1(F)[C]N=CC1 | C=CN=C=C(F)C(=C)O | -140 ± 9 | 51 ± 9
C=NC1=C(C(=O)N=N)NC1 | C=NC(=C)C(=N)C(=O)N=N | -59 ± 3 | 135 ± 3
COC[Si@@H](C)[C@@H]1C=CC1 | C=C/C=C\[SiH](C)COC | -49 ± 3 | 133 ± 3